Computed reactions and their energies (gas phase, electronic energies; products apart; ±0.02 eV)

C[C:2](=C=[CH2:1])[P:3](C=O)[CH3:4] → C[C:2]#C[CH3:1].O=C[P:3]=[CH2:4] (fragmentation): broken C2–P3, C4–H5; formed C1–H5; reaction energy +1.25 eV

C[C:2](=C=[CH2:1])[P:3](C)C=[O:4] → C[C:2]#C[CH2:1][O:4]/C=[P:3]/C ([3,3] sigmatropic shift): broken C2–P3; formed C1–O4; reaction energy +0.88 eV

CC(=C=[CH2:1])[P:2](C)[CH:3]=O → C/C(C#[CH:1])=[P:2]\C.O=[CH2:3] (loss of formaldehyde): broken C1–H4, P2–C3; formed C3–H4; reaction energy +1.38 eV